Calculated relative energies of isomers, kcal/mol (gas phase, electronic energies; best shapes found; ±0.4 kcal/mol)

isomer,energy
C[SiH2]N(C)C(C)=O,0.0
C/N=C(\C)O[SiH2]C,3.3
C/C=[N+](\C)[SiH](C)[O-],5.5

isomer,energy
CC(=O)[C@H](F)[C@@H](F)C=O,0.0
C[C@]1(O)OC=C(F)[C@@H]1F,5.6
CC(=O)C(F)/C(F)=C\O,9.4

isomer,energy
CCC(S)=C=O,0.0
CCC(O)=C=S,14.0
C[C@H]1C(=O)[C@H]1S,20.4
CC1C(O)=C1S,39.0
C/C=C(/O)[C]S,45.4

isomer,energy
CC(=O)c1cccc([O-])c1,0.0
CC(=O)c1[c-]c(O)ccc1,33.2
CC(=O)c1cc[c-]c(O)c1,36.8
CC(=O)c1[c-]ccc(O)c1,45.5
C/C([O-])=C1\C=C=CC(O)=C1,48.0